[R]N1CCCO1: computed barriers for 5 substituents R (gas phase, electronic energies; closed-shell steps only; lowest routes found)

R = methylsulfonyl: CS(=O)(=O)N1CCCO1 → C=CCN(O)S(C)(=O)=O

R,barrier / kJ/mol,reaction energy / kJ/mol
chloromethyl,338 ± 9,45 ± 2
cyanomethyl,338 ± 9,38 ± 2
methylsulfonyl,341 ± 3,51 ± 3
trifluoromethyl,347 ± 3,40 ± 3
carbamoyl,373 ± 2,45 ± 2